Calculated relative energies of isomers, kJ/mol (gas phase, no zero-point energy; best shapes found)

C=CC[C@@H](F)C(=O)C[C@H](N)F < N[C@@H](F)CC(=O)[C@H](F)C1CC1 < NC(F)C/C(=C\F)OC1CC1
0, 21 ± 3, 126 ± 3

C#CC(=C)NN < CC=C=C=NN < N/N=C\C1=CC1 < NN=C=C1CC1 < NN[C]C1=CC1
0, 7 ± 2, 37 ± 2, 42 ± 2, 194 ± 2

C=C(ON)C(N)NC=O < C=C(ON)C(N)/N=C/O < N=COC/C(=C/N)ON < C=C(ON)C([NH3+])/N=C\[O-]
0, 54 ± 3, 72 ± 3, 155 ± 3

C=CC([O-])(O)OC < C=CC(C)([O-])OO < CC1(O)[CH-]COO1 < C=[C-]C(C)(O)OO
0, 216 ± 1, 318 ± 1, 374 ± 1

NC=C1CCSCC1 < N=CC1CCSCC1 < C=C(C=N)CCSC
0, 2 ± 2, 71 ± 2

N=C[C@@H]1CC[C@H]1F < N=C[C@@H]1CC[C@@H]1F < N/C=C1/CCC1F
0, 3 ± 2, 12 ± 2